Isomers by computed energy, kcal/mol (electronic energies, gas phase; best shapes found)

isomer,energy
CC1(S)CC(N)=C(F)C1,0.0
C=C(N)/C(F)=C(/C)CS,14.4 ± 0.6
C=C(N)/C(F)=C(\C)CS,15.4 ± 0.6
CC1(CS)CC(N)=C1F,21.5 ± 0.6
CC(C)(CS)C(F)=C=N,29.9 ± 0.6

isomer,energy
COC1=N/C(=C\O)CC1,0.0
COC1=CCC(CO)=N1,10.6 ± 0.6
C/C=C(\N=C=CO)OC,50.9 ± 0.6

isomer,energy
N=CC(=S)O[SiH3],0.0
N=C(C=O)S[SiH3],8.6 ± 0.4
[SiH3]OC1NC1=S,29.5 ± 0.4

isomer,energy
CC[N+](C)(C)CCC=O,0.0
CC[N+](C)(C)CC1CO1,20.6 ± 0.6
CC[O+]1CC1CN(C)C,52.8 ± 0.6
CCN(C)CC1C[O+]1C,57.7 ± 0.6

isomer,energy
CCC(N)C1=NC1,0.0
CC1C(N)=C1CN,11.6 ± 0.5
CC1=C(CN)C1N,12.2 ± 0.5
C[C@H]1[C@@H](N)[C@@]12CN2,13.5 ± 0.5

isomer,energy
C=C[Si@H]1CC[C@@H](Cl)O1,0.0
ClCO[SiH]1C=CCC1,1.2 ± 0.6
C=C[SiH](C=C)OCCl,21.8 ± 0.6
C=C/[Si](=C/C)OCCl,43.0 ± 0.6

isomer,energy
C=NNP(CC)/C(F)=N\O,0.0
CCC1(F)CNNP1#[N+][O-],1.8 ± 2.1
CCP1NNCC1(F)N=O,2.9 ± 0.7
CCP1[NH2+]N[CH-]C1(F)N=O,67.3 ± 0.8

isomer,energy
CC/C(CP)=N\C(=O)S,0.0
CC/C(CP)=N\C(O)=S,3.0 ± 0.6
CC/C(CP)=[NH+]\C(=O)[S-],7.8 ± 0.6

isomer,energy
NC(=O)C1=NNC(Cl)CB1,0.0
N=C(O)C1=NNC(Cl)CB1,12.9 ± 0.7
N=C(O)C1=N[NH2+]C(Cl)C=[BH-]1,45.2 ± 0.7
C=[BH-]/C(=N\[NH+]=C/Cl)C(=N)O,67.9 ± 0.7

isomer,energy
NC1(C=O)CC=NO1,0.0
NC1=CO/C(=N/O)C1,8.1 ± 0.6
C=C(N)C1OC=NO1,10.2 ± 0.6
NC1=COC(N=O)C1,28.2 ± 0.6
N=C1C[C@H]2O[C@@H]1N2O,35.0 ± 0.6
N/C(=C/[O-])CC=[N+]=O,40.6 ± 2.1